Lowest calculated barriers found (gas phase, no zero-point energy; reactants and products apart; closed-shell steps only; from a machine-learned potential)

CC(=O)OC=O.O
- CC(=O)O.O=CO: barrier 130 ± 1 kJ/mol, ΔE = -53 ± 1 kJ/mol
- CC(=O)OC(O)O: barrier 168 ± 1 kJ/mol, ΔE = -53 ± 1 kJ/mol
O.O=Cc1ccc(F)cc1
- O/C=C1/C=CC(F)=CC1O: barrier 168 ± 3 kJ/mol, ΔE = 92 ± 3 kJ/mol
- O=CC1=CCC(O)(F)C=C1: barrier 278 ± 3 kJ/mol, ΔE = 45 ± 3 kJ/mol
- O=C[C@H]1C=C[C@@](O)(F)C=C1: barrier 281 ± 3 kJ/mol, ΔE = 83 ± 3 kJ/mol
- O=CC1=CC=C(F)CC1O: barrier 282 ± 3 kJ/mol, ΔE = 78 ± 3 kJ/mol
- O=C[C@@H]1C=CC(F)=C[C@H]1O: barrier 286 ± 3 kJ/mol, ΔE = 111 ± 3 kJ/mol
- O=CC1(O)C=CC(F)=CC1: barrier 318 ± 3 kJ/mol, ΔE = 97 ± 3 kJ/mol
- O=CC1=C[C@@H](O)[C@H](F)C=C1: barrier 340 ± 3 kJ/mol, ΔE = 90 ± 3 kJ/mol
O.O=Cc1cccs1
- OC(O)c1cccs1: barrier 163 ± 2 kJ/mol, ΔE = -23 ± 2 kJ/mol
- O=CC1=CCC(O)S1: barrier 265 ± 2 kJ/mol, ΔE = 31 ± 2 kJ/mol
- O=C[C@@H]1SC=C[C@H]1O: barrier 268 ± 2 kJ/mol, ΔE = 48 ± 2 kJ/mol
- O=CC1(O)CC=CS1: barrier 283 ± 2 kJ/mol, ΔE = 36 ± 2 kJ/mol
- O=CC1=CC(O)CS1: barrier 284 ± 2 kJ/mol, ΔE = 45 ± 2 kJ/mol
- O=C[C@@H]1C=C[C@@H](O)S1: barrier 290 ± 2 kJ/mol, ΔE = 61 ± 2 kJ/mol
- O=CC1(O)C=CCS1: barrier 312 ± 2 kJ/mol, ΔE = 36 ± 2 kJ/mol
NC(=O)C=O.O
- NC(=O)C(O)O: barrier 138 ± 2 kJ/mol, ΔE = -52 ± 2 kJ/mol
- N.O=CC(=O)O: barrier 171 ± 2 kJ/mol, ΔE = 22 ± 2 kJ/mol
- NC(=O)C(=O)O.[H][H]: barrier 280 ± 2 kJ/mol, ΔE = -12 ± 2 kJ/mol
CC(=O)OCOC(=O)O
- C=O.CC(=O)O.O=C=O: barrier 171 ± 2 kJ/mol, ΔE = 45 ± 2 kJ/mol
- CC(=O)OCO.O=C=O: barrier 190 ± 2 kJ/mol, ΔE = -25 ± 2 kJ/mol
- C=O.CC(=O)OC(=O)O: barrier 194 ± 2 kJ/mol, ΔE = 96 ± 2 kJ/mol
- CC1(O)OCOC(=O)O1: barrier 260 ± 2 kJ/mol, ΔE = 57 ± 2 kJ/mol
- C=C(O)OCOC(=O)O: barrier 326 ± 2 kJ/mol, ΔE = 114 ± 2 kJ/mol
Cc1ccc(COC(=O)O)cc1
- CC1=C[C@@H]2OC(=O)OC[C@H]2C=C1: barrier 346 ± 2 kJ/mol, ΔE = 139 ± 2 kJ/mol
O=C(O)OCO
- C=O.O=C(O)O: barrier 97 ± 1 kJ/mol, ΔE = 70 ± 1 kJ/mol
- C=O.O.O=C=O: barrier 155 ± 1 kJ/mol, ΔE = 57 ± 1 kJ/mol
- O=C=O.OCO: barrier 188 ± 1 kJ/mol, ΔE = -1 ± 1 kJ/mol
O=C(O)OCc1ccco1
- O=C=O.OCc1ccco1: barrier 193 ± 2 kJ/mol, ΔE = 0 ± 2 kJ/mol
- C=C1OC=CC1OC(=O)O: barrier 196 ± 2 kJ/mol, ΔE = 65 ± 2 kJ/mol
- O=C1OCC2(CC=CO2)O1: barrier 235 ± 2 kJ/mol, ΔE = 21 ± 2 kJ/mol
- O[C@@]12OC[C@@]13C=C[C@@H](O2)O3: barrier 308 ± 2 kJ/mol, ΔE = 267 ± 2 kJ/mol
- O=Cc1ccco1.O[C]O: barrier 445 ± 2 kJ/mol, ΔE = 262 ± 2 kJ/mol
O=C(O)OCOc1ccccc1
- O=COC(=O)O.c1ccccc1: barrier 420 ± 2 kJ/mol, ΔE = 10 ± 2 kJ/mol
- O=C(O)OCOC1=CC=C=CC1: barrier 474 ± 2 kJ/mol, ΔE = 318 ± 2 kJ/mol
O=C(O)OC[SiH3]
- O=C=O.OC[SiH3]: barrier 184 ± 2 kJ/mol, ΔE = 6 ± 2 kJ/mol
- OC1OC[SiH2]O1: barrier 210 ± 2 kJ/mol, ΔE = -56 ± 2 kJ/mol
- C=[SiH2].O=C(O)O: barrier 267 ± 2 kJ/mol, ΔE = 117 ± 2 kJ/mol
- C1O[SiH2]1.O=CO: barrier 298 ± 2 kJ/mol, ΔE = 86 ± 2 kJ/mol
N#CCOC(=O)O
- N#CCO.O=C=O: barrier 189 ± 2 kJ/mol, ΔE = -11 ± 2 kJ/mol
- N=C1COC(=O)O1: barrier 270 ± 2 kJ/mol, ΔE = -6 ± 2 kJ/mol
- O=C(O)OC1=NC1: barrier 291 ± 2 kJ/mol, ΔE = 171 ± 2 kJ/mol
- C=C=NOC(=O)O: barrier 327 ± 2 kJ/mol, ΔE = 247 ± 2 kJ/mol
- N#CC=O.O[C]O: barrier 389 ± 2 kJ/mol, ΔE = 289 ± 2 kJ/mol
O=C(O)OCCO
- OC1(O)OCCO1: barrier 192 ± 1 kJ/mol, ΔE = 47 ± 1 kJ/mol
- C=CO.O=C(O)O: barrier 222 ± 1 kJ/mol, ΔE = 49 ± 1 kJ/mol
- O.O=C1OCCO1: barrier 227 ± 1 kJ/mol, ΔE = 33 ± 1 kJ/mol
- C=COC(=O)O.O: barrier 316 ± 1 kJ/mol, ΔE = 54 ± 1 kJ/mol
- O=CCO.O[C]O: barrier 457 ± 1 kJ/mol, ΔE = 271 ± 1 kJ/mol